Computed activation energies (gas phase, electronic energies; from a machine-learned potential, ±2 kJ/mol)

**N#CCNC(=S)NOC(F)(F)F**
- N#CCN/C(S)=N\OC(F)(F)F: barrier 142 kJ/mol  ([1,3] hydrogen shift)
- N#CC/N=C(/S)NOC(F)(F)F: barrier 175 kJ/mol  ([1,3] hydrogen shift)
- N#CC[NH2+]/C([S-])=N/OC(F)(F)F: barrier 203 kJ/mol  ([1,3] hydrogen shift)
- C=C=NSC(=N)NOC(F)(F)F: barrier 264 kJ/mol  ([3,3] sigmatropic shift)


**NC(=O)NC(N)=S**
- NC(=O)/N=C(\N)S: barrier 140 kJ/mol  ([1,3] hydrogen shift)
- NC(=S)/N=C(\N)O: barrier 165 kJ/mol  ([1,3] hydrogen shift)
- N=C(N)S.N=C=O: barrier 180 kJ/mol  (loss of isocyanic acid)
- N=C(N)O.N=C=S: barrier 180 kJ/mol
- N=C(O)NC(N)=S: barrier 204 kJ/mol  ([1,3] hydrogen shift)
- N=C(S)NC(N)=O: barrier 207 kJ/mol  ([1,3] hydrogen shift)
- NC(=S)/N=C(/[NH3+])[O-]: barrier 224 kJ/mol  ([1,3] hydrogen shift)
- N/C([O-])=N/C([NH3+])=S: barrier 238 kJ/mol  ([1,3] hydrogen shift)
- N=C=O.NC(N)=S: barrier 248 kJ/mol  (loss of isocyanic acid)